Calculated reaction energies (gas phase, electronic energies; products apart; closed-shell steps only; machine-learned potential, ±0.4 kcal/mol)

product, reaction energy (kcal/mol)

C=CC(CC)OC(C)=O
CC/C=C/COC(C)=O	0.8
C=C/C=C\C.CC(=O)O	12.1
C=CC(CC)OC(=C)O	26.5
C=C1OCCC(CC)O1	17.5
C=C=O.C=CC(O)CC	39.9
CC/C=C/CC.O=C=O	-12.2
C=CCOC(C)=O
C=C1OCC(C)O1	12.3
CC(=O)OC1CC1	7.0
C=C=C.CC(=O)O	24.6
C=CCOC(=C)O	26.1
CC1(O)CC=CO1	2.7
C=C1OCCCO1	18.4
C[C@@]12C[C@@H](CO1)O2	26.3
C=C=O.C=CCO	40.3
CC1(O)C=CCO1	6.0
C=CC(C#CC)OC(C)=O
CC#C/C=C/COC(C)=O	-5.2
C=CC=C=C(C)OC(C)=O	-2.1
CC(=O)OC1=CCC(C)=C1	-35.3
C=C1OCCC(C#CC)O1	16.8
C=CC(O)OC(=O)CCOC
C=CC=O.COCCC(=O)O	9.3
COCCC(=O)OC/C=C/O	4.0
COCCC(=O)OC/C=C\O	1.0
C=C=CO.COCCC(=O)O	34.1
C=CC(O)O/C(O)=C/COC	24.2
C=CC(O)O.COCC=C=O	40.0
C=C=COC(=O)CCOC.O	34.8